Isomers by computed energy, kJ/mol (electronic energies, gas phase; best shapes found; ±2 kJ/mol)

C1O[C@@H]2S[C@@H]2O1 < SC1=COCO1 < OCOC=C=S
0, 18, 76

C/C=C\C(C)=C(/C)S < C=CC/C(C)=C(/C)S < CC(=S)[C@@]1(C)C[C@H]1C < C=CC/C(C)=C(\C)S < C=C(S)[C@@]1(C)C[C@H]1C < C[C@@H]1C[C@@]12C[C@]2(C)S
0, 18, 19, 22, 36, 95